Loss of ethanol, calculated reaction energy (gas phase, electronic energies; products apart; closed-shell steps only; machine-learned potential, ±0.03 eV)

reaction energy in eV
- CCOC(O)(CC)/C(S)=C/Cl → CCC(=O)/C(S)=C/Cl.CCO: +0.39
- CCOC1(N)S[SiH2]C=C1C → CC1=C[SiH2]SC1=N.CCO: +0.31
- CCON(C)CN(C)N → C/N=C/N(C)N.CCO: -1.18
- BN(OCC)C1CN=C1C → B/N=C1\CN=C1C.CCO: -0.68
- C=N[C@@](C)(OCC)[C@@H](O)CBr → C=NC(=C)C(O)CBr.CCO: +0.87
- CCOC(C)=C=CC(N)CS → C=C=C=CC(N)CS.CCO: +1.04
- CCO/C(CC)=C(/N)F → CC=C=C(N)F.CCO: +1.37